Easiest reactions found, calculated (gas phase, no zero-point energy; reactants and products apart; closed-shell steps only; from a machine-learned potential)

Reactant: CN=C=C=NN
Product: CN=C=CN=N
Reaction energy: -64 ± 2 kJ/mol
Barrier: 172 ± 2 kJ/mol

Reactant: CN=C=C=NN
Product: NN[C]C1=NC1
Reaction energy: 108 ± 2 kJ/mol
Barrier: 239 ± 2 kJ/mol

Reactant: CN=C=C=NN
Product: C=NC=C=NN
Reaction energy: -44 ± 2 kJ/mol
Barrier: 283 ± 2 kJ/mol

---

Reactant: CC(C(F)=S)N(C)N
Product: C/C=C(\F)S.CN=N
Reaction energy: 90 ± 2 kJ/mol
Barrier: 148 ± 2 kJ/mol

Reactant: CC(C(F)=S)N(C)N
Product: C/C=C(/F)S.CN=N
Reaction energy: 89 ± 2 kJ/mol
Barrier: 149 ± 2 kJ/mol

Reactant: CC(C(F)=S)N(C)N
Product: C/C(=C(\F)[S-])N(C)[NH3+]
Reaction energy: 75 ± 2 kJ/mol
Barrier: 192 ± 2 kJ/mol

Reactant: CC(C(F)=S)N(C)N
Product: C/C(=C(/F)[S-])N(C)[NH3+]
Reaction energy: 143 ± 2 kJ/mol
Barrier: 208 ± 2 kJ/mol

Reactant: CC(C(F)=S)N(C)N
Product: CC(=C=S)N(C)N.F
Reaction energy: 86 ± 2 kJ/mol
Barrier: 261 ± 2 kJ/mol

Reactant: CC(C(F)=S)N(C)N
Product: C/C(=C(/F)S)N(C)N
Reaction energy: 37 ± 2 kJ/mol
Barrier: 265 ± 2 kJ/mol

Reactant: CC(C(F)=S)N(C)N
Product: C=NC(C)C(F)=S.N
Reaction energy: -35 ± 2 kJ/mol
Barrier: 307 ± 2 kJ/mol

---

Reactant: N#CCCSSCC(F)F
Product: C=CC#N.FC(F)CSS
Reaction energy: 105 ± 3 kJ/mol
Barrier: 266 ± 3 kJ/mol

Reactant: N#CCCSSCC(F)F
Product: F.N#CCCSS/C=C/F
Reaction energy: 90 ± 3 kJ/mol
Barrier: 286 ± 3 kJ/mol

Reactant: N#CCCSSCC(F)F
Product: F.N#CCCSS/C=C\F
Reaction energy: 88 ± 3 kJ/mol
Barrier: 292 ± 3 kJ/mol

Reactant: N#CCCSSCC(F)F
Product: FC(F)CS.N#CCC=S
Reaction energy: 125 ± 3 kJ/mol
Barrier: 307 ± 3 kJ/mol

Reactant: N#CCCSSCC(F)F
Product: N#CCCSSC(F)CF
Reaction energy: 39 ± 3 kJ/mol
Barrier: 319 ± 3 kJ/mol

Reactant: N#CCCSSCC(F)F
Product: N=C=CCSSCC(F)F
Reaction energy: 106 ± 3 kJ/mol
Barrier: 392 ± 3 kJ/mol

---

Reactant: C=C(N)C(=O)S.S=C1N2CC12S
Product: NC1=C(S)O[C@@]2(SC1)N1C[C@]12S
Reaction energy: -33 ± 4 kJ/mol
Barrier: 91 ± 4 kJ/mol

---

Reactant: C1=C2COCC=C2N1
Product: N=CC1=C=CCOC1
Reaction energy: 37 ± 2 kJ/mol
Barrier: 151 ± 2 kJ/mol

Reactant: C1=C2COCC=C2N1
Product: C1=CC2=C(CN2)CO1
Reaction energy: -29 ± 2 kJ/mol
Barrier: 298 ± 2 kJ/mol

Reactant: C1=C2COCC=C2N1
Product: C1=C2COCCC2=N1
Reaction energy: 89 ± 2 kJ/mol
Barrier: 303 ± 2 kJ/mol

Reactant: C1=C2COCC=C2N1
Product: C1=N[C@@H]2[C@H]3COC[C@]132
Reaction energy: 27 ± 2 kJ/mol
Barrier: 306 ± 2 kJ/mol

Reactant: C1=C2COCC=C2N1
Product: C#CCOCC=C=N
Reaction energy: 60 ± 2 kJ/mol
Barrier: 347 ± 9 kJ/mol

---

Reactant: CC(CP)N(O)C=O
Product: C[C@@H]1CP[C@@H](O)N1O
Reaction energy: 0 ± 2 kJ/mol
Barrier: 248 ± 2 kJ/mol

Reactant: CC(CP)N(O)C=O
Product: C/C=C\P.O/C=N\O
Reaction energy: 101 ± 2 kJ/mol
Barrier: 249 ± 2 kJ/mol

Reactant: CC(CP)N(O)C=O
Product: CC1CPOCN1O
Reaction energy: -31 ± 2 kJ/mol
Barrier: 288 ± 2 kJ/mol

Reactant: CC(CP)N(O)C=O
Product: C/C=C/P.O=CNO
Reaction energy: 97 ± 2 kJ/mol
Barrier: 306 ± 2 kJ/mol

Reactant: CC(CP)N(O)C=O
Product: CC(CP)N=C=O.O
Reaction energy: -135 ± 2 kJ/mol
Barrier: 328 ± 9 kJ/mol

---

Reactant: C=CCSSCc1ccc(C#N)cc1
Product: C=CC=S.N#Cc1ccc(CS)cc1
Reaction energy: 106 ± 4 kJ/mol
Barrier: 290 ± 4 kJ/mol

---

Reactant: C=C1CCC(N)(O)N1O
Product: C=C(CCC(N)=O)NO
Reaction energy: -23 ± 3 kJ/mol
Barrier: 150 ± 3 kJ/mol

Reactant: C=C1CCC(N)(O)N1O
Product: C=C1CCC(=O)N1O.N
Reaction energy: -7 ± 3 kJ/mol
Barrier: 161 ± 3 kJ/mol

Reactant: C=C1CCC(N)(O)N1O
Product: C=C1CCC(=N)N1O.O
Reaction energy: 33 ± 3 kJ/mol
Barrier: 197 ± 3 kJ/mol

Reactant: C=C1CCC(N)(O)N1O
Product: NC1(O)CCC(CO)=N1
Reaction energy: -155 ± 3 kJ/mol
Barrier: 212 ± 3 kJ/mol

Reactant: C=C1CCC(N)(O)N1O
Product: C/C(CCC(=N)O)=N\O
Reaction energy: -31 ± 3 kJ/mol
Barrier: 234 ± 3 kJ/mol

---

Reactant: CC(C)CSSCC(C)(C)C
Product: CC(C)(C)C=S.CC(C)CS
Reaction energy: 117 ± 3 kJ/mol
Barrier: 299 ± 3 kJ/mol

Reactant: CC(C)CSSCC(C)(C)C
Product: C.C=CCSSCC(C)(C)C
Reaction energy: 95 ± 3 kJ/mol
Barrier: 396 ± 9 kJ/mol

---

Reactant: CSSCCCO
Product: C=S.OCCCS
Reaction energy: 142 ± 2 kJ/mol
Barrier: 294 ± 2 kJ/mol

Reactant: CSSCCCO
Product: C=CCSSC.O
Reaction energy: 56 ± 2 kJ/mol
Barrier: 302 ± 2 kJ/mol

Reactant: CSSCCCO
Product: CS.OCCC=S
Reaction energy: 117 ± 2 kJ/mol
Barrier: 308 ± 2 kJ/mol

Reactant: CSSCCCO
Product: C=CCO.CSS
Reaction energy: 114 ± 2 kJ/mol
Barrier: 324 ± 2 kJ/mol

Reactant: CSSCCCO
Product: OCCCSCS
Reaction energy: 37 ± 2 kJ/mol
Barrier: 386 ± 9 kJ/mol

Reactant: CSSCCCO
Product: C=O.CCSSC
Reaction energy: 82 ± 2 kJ/mol
Barrier: 397 ± 2 kJ/mol

---

Reactant: CC/C(=C/CCN)CO
Product: C=CC(CC)CO.C=N
Reaction energy: 116 ± 3 kJ/mol
Barrier: 237 ± 3 kJ/mol

Reactant: CC/C(=C/CCN)CO
Product: C=C(/C=C/CN)CC.O
Reaction energy: 45 ± 3 kJ/mol
Barrier: 306 ± 3 kJ/mol

Reactant: CC/C(=C/CCN)CO
Product: CCC1(CCCN)CO1
Reaction energy: 48 ± 3 kJ/mol
Barrier: 307 ± 3 kJ/mol

Reactant: CC/C(=C/CCN)CO
Product: CC[C@@H](CO)[C@@H]1CCN1
Reaction energy: 38 ± 3 kJ/mol
Barrier: 342 ± 3 kJ/mol

Reactant: CC/C(=C/CCN)CO
Product: C=O.CC/C=C/CCN
Reaction energy: 96 ± 3 kJ/mol
Barrier: 381 ± 3 kJ/mol

---

Reactant: C=C1[C@@H](C)CCC[Si@H]1N
Product: C=CC[SiH](N)/C(C)=C/C
Reaction energy: 71 ± 3 kJ/mol
Barrier: 271 ± 3 kJ/mol

Reactant: C=C1[C@@H](C)CCC[Si@H]1N
Product: C=C1[C@@H](C)CC[CH-][Si@H]1[NH3+]
Reaction energy: 237 ± 3 kJ/mol
Barrier: 288 ± 3 kJ/mol

Reactant: C=C1[C@@H](C)CCC[Si@H]1N
Product: C=C[SiH](N)CC/C=C/C
Reaction energy: 85 ± 3 kJ/mol
Barrier: 323 ± 3 kJ/mol

Reactant: C=C1[C@@H](C)CCC[Si@H]1N
Product: C[C@H]1CCC[C@]1(C)[SiH]=N
Reaction energy: 131 ± 3 kJ/mol
Barrier: 355 ± 3 kJ/mol